Calculated relative energies of isomers, kcal/mol (gas phase, electronic energies; best shapes found; machine-learned potential)

| isomer | energy |
|---|---|
| CC1(O)CCCC1 | 0.0 |
| CC1(C)CCCO1 | 5.7 ± 0.3 |
| CC1CCCOC1 | 6.9 ± 0.3 |
| C=C(C)CCCO | 18.4 ± 0.3 |
| CC1(CO)CCC1 | 22.8 ± 0.3 |

---

| isomer | energy |
|---|---|
| CC(=O)OCC(C)CO | 0.0 |
| CC(=O)[C@H](O)[C@@H](C)CO | 8.0 ± 0.4 |
| C=C(O)OCC(C)CO | 26.6 ± 0.4 |

---

| isomer | energy |
|---|---|
| F/C=N/[BH-]1C[O+]=[PH]=C2C=C12 | 0.0 |
| C=C1CC12BC(F)=NOP2 | 11.6 ± 0.7 |
| C=C1C=P[O+]2C[BH-]1C(F)=N2 | 15.3 ± 0.7 |
| FC1=N[O+]2C[BH-]1C1=C(C1)P2 | 54.1 ± 0.7 |
| FC12N[O+]3C[BH-]1C21CC1=P3 | 67.4 ± 0.7 |
| C=C1C#[PH][O+]2C[BH-]1C(F)=N2 | 71.7 ± 2.1 |

---

| isomer | energy |
|---|---|
| CC/C(C)=C(/C)N[SiH2]F | 0.0 |
| C/C(N)=C(\C)C(C)[SiH2]F | 18.3 ± 0.6 |
| C=C([NH3+])[C-](C)C(C)[SiH2]F | 79.8 ± 0.6 |